Computed reactions, easiest found (electronic energies, gas phase; products apart; closed-shell steps only; ±2 kJ/mol)

product, barrier, reaction energy (kJ/mol)

**CO/C(C#N)=C/CF**
C=O.N=C=C=CCF	309	206  (loss of formaldehyde)